Calculated reaction energies (gas phase, electronic energies; products apart; machine-learned potential, ±0.6 kcal/mol)

reaction, reaction energy (kcal/mol)
CN1CC1=O>>C=NC.[C-]#[O+]  -13.6
CN1CC1=O>>C=NC(=C)O  -12.8
CN1CC1=O>>CNC=C=O  -5.0
CC(NCS)C(F)=C=O>>CC1[NH2+]CSC([O-])=C1F  8.3
CC(NCS)C(F)=C=O>>CC([NH2+]C[S-])C(F)=C=O  23.7
CC(NCS)C(F)=C=O>>C/C=C(\F)C=O.N=CS  -4.3
CC(NCS)C(F)=C=O>>C[C@@H]1NCS[C@H]1F.[C-]#[O+]  -34.9
CC(NCS)C(F)=C=O>>C=NC(C)C(F)=C=O.S  17.4
CC(NCS)C(F)=C=O>>C[C@@H]1[C@H](F)C(=O)N1CS  -30.6
CC(NCS)C(F)=C=O>>C/C=N/CS.OC#CF  56.8